Hydrogen transfer between molecules, calculated reaction energy and barrier (gas phase, electronic energies; relative to the pair in contact; products in contact)

reaction energy, barrier in kcal/mol
NCc1ccc[nH]1.[NH4+]>>N.[NH3+]Cc1ccc[nH]1  -0.8 ± 0.6  2.2 ± 0.6
Clc1ccc[nH]1.[NH4+]>>ClC1=[NH+]C=CC1.N  +10.7 ± 0.5  13.1 ± 0.5
Oc1ccc[nH]1.[Cl-]>>Cl.Oc1ccc[n-]1  +38.8 ± 0.5  39.5 ± 0.5
FC(F)(F)Oc1ccc[nH]1.[NH4+]>>FC(F)(F)OC1=[NH+]CC=C1.N  +5.2 ± 0.8  15.9 ± 0.8
[NH4+].c1c[nH]c(C2CCC2)c1>>C1=C[NH2+]C(C2CCC2)=C1.N  +10.1 ± 0.7  11.0 ± 0.7
C#CCc1ccc[nH]1.[NH4+]>>C#CCC1=[NH+]CC=C1.N  +7.1 ± 0.6  18.0 ± 0.6
[NH4+].c1c[nH]c(C2CCC2)c1>>C1=CC(C2CCC2)[NH+]=C1.N  -0.6 ± 0.7  15.9 ± 0.7
FC(F)(F)c1ccc(-c2ccc[nH]2)cc1.[O-]O>>FC(F)(F)c1[c-]cc(-c2ccc[nH]2)cc1.OO  +2.3 ± 1.2  5.0 ± 1.2
C#Cc1ccc[nH]1.[C-]#N>>C#N.[CH-]=C=C1C=CC=N1  +2.0 ± 0.6  4.0 ± 0.6
Brc1ccc[nH]1.C[S-]>>Brc1ccc[n-]1.CS  +3.2 ± 0.6  4.4 ± 0.6
C=[NH2+].Sc1ccc[nH]1>>CN.S=C1C=CC=[NH+]1  +15.0 ± 0.6  16.7 ± 0.6
[C-]#N.c1c[nH]c(C2CO2)c1>>C#N.c1c[n-]c(C2CO2)c1  +5.5 ± 0.7  8.1 ± 0.7
C#Cc1ccc[nH]1.C[S-]>>CS.[CH-]=C=C1C=CC=N1  +5.2 ± 0.6  5.7 ± 0.6
Brc1ccc[nH]1.[Br-]>>Br.Brc1ccc[n-]1  +33.9 ± 0.5  34.7 ± 0.5
C#Cc1ccc[nH]1.[C-]#N>>C#N.[C-]#Cc1ccc[nH]1  +20.3 ± 0.6  21.6 ± 0.6
Fc1ccc[nH]1.[NH4+]>>FC1=[NH+]CC=C1.N  +2.8 ± 0.5  11.4 ± 0.5
CSc1ccc[nH]1.[C-]#N>>C#N.CSc1ccc[n-]1  +2.9 ± 0.6  4.6 ± 0.6
FC(F)(F)Oc1ccc[nH]1.[NH4+]>>FC(F)(F)OC1=CCC=[NH+]1.N  +16.9 ± 0.8  18.5 ± 0.8